Calculated reactions, lowest barriers found (electronic energies, gas phase; reactants and products apart; from a machine-learned potential)

**O=C(/C=C/Cl)CBr**
  ClC1C=C(CBr)O1   barrier 197 ± 2 kJ/mol; energy change 107 ± 2 kJ/mol
  OC(/C=C/Cl)=C/Br   barrier 269 ± 2 kJ/mol; energy change 40 ± 2 kJ/mol
  O=C1[C@@H](Br)[C@@H]1CCl   barrier 291 ± 2 kJ/mol; energy change 112 ± 2 kJ/mol
  OC(=C=CCl)CBr   barrier 298 ± 2 kJ/mol; energy change 106 ± 2 kJ/mol
  C#CC(=O)CBr.Cl   barrier 347 ± 2 kJ/mol; energy change 146 ± 2 kJ/mol

**FC1C2=CNN21.OC=C=C=CF**
  O=CC(=C=CF)[C@@H]1NN2[C@H]1[C@@H]2F   barrier -19 ± 4 kJ/mol; energy change -327 ± 4 kJ/mol

**C#N.C=CC(=O)CC1CO1**
  N#CC/C=C(\O)CC1CO1   barrier 138 ± 3 kJ/mol; energy change -95 ± 3 kJ/mol

**C=CC(=O)COC(F)(F)F.C=[N+](C)[O-]**
  CN1CCC(C(=O)COC(F)(F)F)O1   barrier 21 ± 4 kJ/mol; energy change -136 ± 4 kJ/mol
  C=CC1(COC(F)(F)F)OCN(C)O1   barrier 26 ± 4 kJ/mol; energy change -71 ± 4 kJ/mol

**CC(=O)/C=C/c1ccc(F)cc1.N**
  CC(=O)CC(N)c1ccc(F)cc1   barrier 210 ± 4 kJ/mol; energy change -48 ± 4 kJ/mol
  CC(=O)C(N)Cc1ccc(F)cc1   barrier 246 ± 4 kJ/mol; energy change -46 ± 4 kJ/mol

**C=CC(=O)CCl**
  ClCC1=CCO1   barrier 224 ± 2 kJ/mol; energy change 109 ± 2 kJ/mol
  C=C/C(O)=C\Cl   barrier 268 ± 2 kJ/mol; energy change 35 ± 2 kJ/mol
  C=C=C(O)CCl   barrier 308 ± 2 kJ/mol; energy change 101 ± 2 kJ/mol
  OC1(CCl)C=C1   barrier 323 ± 2 kJ/mol; energy change 163 ± 2 kJ/mol
  O=C1CC1CCl   barrier 335 ± 9 kJ/mol; energy change 90 ± 2 kJ/mol

**C/N=C1/NCC/C1=C(\C)C#N**
  CNC1=NCC/C1=C(\C)C#N   barrier 192 ± 3 kJ/mol; energy change -48 ± 3 kJ/mol

**NCNSCCl.O=C=NC#CO**
  O=C(N=C=CO)NCNSCCl   barrier 109 ± 4 kJ/mol; energy change -157 ± 4 kJ/mol
  NCNSC(Cl)C(O)=C=NC=O   barrier 270 ± 4 kJ/mol; energy change -93 ± 4 kJ/mol